Calculated reaction energies (gas phase, no zero-point energy; reactants and products apart; closed-shell steps only; machine-learned potential)

reactant: C/[N:1]=C(\CC1CO1)[SH:2]
product: C[NH:1]C(CC1CO1)=[S:2]
bonds: broken S2–H3; formed N1–H3
reaction energy: -16.8 ± 0.6 kcal/mol

reactant: C/N=C(/S)C[CH:1]1[CH2:2][O:3]1
product: C/N=C(/S)C[C:1]([CH3:2])=[O:3]
bonds: broken C1–H4, C2–O3; formed C2–H4
reaction energy: -28.0 ± 0.6 kcal/mol

reactant: C/N=C(/S)C[CH:1]1[CH2:2][O:3]1
product: C/N=C(/S)C[CH2:1][CH:2]=[O:3]
bonds: broken C1–O3, C2–H4; formed C1–H4
reaction energy: -21.2 ± 0.6 kcal/mol

reactant: C/N=[C:2](\[CH2:1]C1CO1)[SH:3]
product: C1OC1[CH3:1].CN=[C:2]=[S:3]
bonds: broken C1–C2, S3–H4; formed C1–H4
reaction energy: 1.2 ± 0.6 kcal/mol


reactant: C/[C:1](=N/[CH3:2])O[c:3]1cccc[cH:4]1
product: C[C@@:1]1(N=[CH2:2])O[C@H:3]2C=CC=C[C@H:4]12
bonds: broken C2–H5; formed C1–C4, C3–H5
reaction energy: 55.9 ± 0.8 kcal/mol


reactant: CC/C(=N/C)[CH:1]1[CH2:2][CH2:3]1
product: CCC(=N/C)/[CH:1]=[CH:3]/[CH3:2]
bonds: broken C1–C2, C3–H4; formed C2–H4
reaction energy: -10.9 ± 0.6 kcal/mol

reactant: CC/C(=N/[CH3:1])[CH:2]1C[CH2:3]1
product: CC/C(N=[CH2:1])=[CH:2]\C[CH3:3]
bonds: broken C1–H4, C2–C3; formed C3–H4
reaction energy: -7.2 ± 0.6 kcal/mol

reactant: C/N=[C:2](/[CH2:1]C)[CH:3]1CC1
product: C1C[CH2:3]1.CN=[C:2]=[CH:1]C
bonds: broken C1–H4, C2–C3; formed C3–H4
reaction energy: 31.5 ± 0.6 kcal/mol


reactant: F[C:4]1=[N:5]SCO1.N=[C:2](N=[CH2:1])[Cl:3]
product: N=[C:2]=N[CH2:1][N:5]1SCO[C:4]1(F)[Cl:3]
bonds: broken C2–Cl3; formed C1–N5, Cl3–C4
reaction energy: -10.8 ± 0.8 kcal/mol

reactant: ClC(N=[CH2:1])=[NH:2].F[C:3]1=[N:4]SCO1
product: F[C:3]12OCS[N:4]1[CH2:1]N=C(Cl)[NH:2]2
bonds: formed C1–N4, N2–C3
reaction energy: -33.0 ± 0.8 kcal/mol

reactant: C=NC(Cl)=[NH:1].F[C:2]1=N[S:3][CH2:4][O:5]1
product: C=N/C(Cl)=[N:1]/[C:2](F)=N\[SH:3].[CH2:4]=[O:5]
bonds: broken N1–H6, C2–O5, S3–C4; formed N1–C2, H6–S3
reaction energy: 13.0 ± 0.8 kcal/mol


reactant: C=CCC/C(C#[C:2]C)=N/[CH3:1]
product: C=CCCC(=C=[CH:2]C)N=[CH2:1]
bonds: broken C1–H3; formed C2–H3
reaction energy: 6.3 ± 0.7 kcal/mol

reactant: C/[N:1]=C(\C#[C:4]C)CC[CH:2]=[CH2:3]
product: C[N:1]1C2=C=[C:4](C)[CH:2](CC2)[CH2:3]1
bonds: formed N1–C3, C2–C4
reaction energy: 26.3 ± 0.7 kcal/mol

reactant: C=CCC/C(C#[C:3]C)=[N:1]/[CH3:2]
product: C=CCCC1=C=[C:3](C)[CH2:2][NH:1]1
bonds: broken C2–H4; formed N1–H4, C2–C3
reaction energy: 16.0 ± 0.7 kcal/mol


reactant: C/[N:2]=C/[CH2:1][N+](=O)[O-]
product: C[NH:2]/C=[CH:1]/[N+](=O)[O-]
bonds: broken C1–H3; formed N2–H3
reaction energy: -3.3 ± 0.5 kcal/mol

reactant: C/N=[CH:1]/C[N+](=O)[O-:2]
product: C[N+]#[C:1]CN([O-])[OH:2]
bonds: broken C1–H3; formed O2–H3
reaction energy: 56.5 ± 2.1 kcal/mol

reactant: C/N=C/[CH2:1][N+:2]([O-])=[O:3]
product: C/N=C/[CH2:1][O:3][N:2]=O
bonds: broken C1–N2; formed C1–O3
reaction energy: 2.0 ± 0.5 kcal/mol

reactant: O=[N+](C/C=N/[CH3:1])[O-:2]
product: [O-]N(CC=[N+]=[CH2:1])[OH:2]
bonds: broken C1–H3; formed O2–H3
reaction energy: 49.0 ± 2.1 kcal/mol

reactant: C/N=[CH:2]/[CH2:1][N+:3](=O)[O-:4]
product: CN=[C:2]=[CH2:1].O=[N:3][OH:4]
bonds: broken C1–N3, C2–H5; formed O4–H5
reaction energy: 22.1 ± 0.5 kcal/mol

reactant: C/[N:1]=C/C[N+:2](=O)[O-:3]
product: C/[N+:1](=C/C[N:2]=O)[O-:3]
bonds: broken N2–O3; formed N1–O3
reaction energy: 26.4 ± 0.5 kcal/mol


reactant: C=[C:1]=C(O)[O:2][CH2:3][OH:4]
product: C=[CH:1]C(O)=[O:2].[CH2:3]=[O:4]
bonds: broken O2–C3, O4–H5; formed C1–H5
reaction energy: -27.9 ± 0.3 kcal/mol

reactant: C=C=[C:1]([OH:2])[O:3]CO
product: C=C=[C:1]=[O:2].OC[OH:3]
bonds: broken C1–O3, O2–H4; formed O3–H4
reaction energy: 11.9 ± 0.3 kcal/mol

reactant: O[C:2](=C=[CH2:1])[O:3][CH2:4]O
product: O[C:2]#C[CH3:1].O[CH:4]=[O:3]
bonds: broken C2–O3, C4–H5; formed C1–H5
reaction energy: -1.6 ± 0.3 kcal/mol

reactant: C=C=C(O)[O:1][CH2:2][OH:3]
product: C=C=C(O)[OH:1].[CH2:2]=[O:3]
bonds: broken O1–C2, O3–H4; formed O1–H4
reaction energy: 16.9 ± 0.3 kcal/mol

reactant: OC(OC[OH:3])=[C:2]=[CH2:1]
product: OC1=[C:2]([CH3:1])[O:3]CO1
bonds: broken O3–H4; formed C1–H4, C2–O3
reaction energy: -22.1 ± 0.3 kcal/mol


reactant: CC1=CC(=[CH2:1])[S:4][CH:2]([OH:3])CC1
product: C/C(=C/C([CH3:1])=[S:4])CC[CH:2]=[O:3]
bonds: broken C2–S4, O3–H5; formed C1–H5
reaction energy: 4.0 ± 0.7 kcal/mol

reactant: C=C1C=C(C)CC[CH:1]([OH:2])[S:3]1
product: C=C(/C=C(/C)CC[CH:1]=[O:2])[SH:3]
bonds: broken C1–S3, O2–H4; formed S3–H4
reaction energy: 9.9 ± 0.7 kcal/mol

reactant: CC1=CC(=[CH2:1])[S:4][CH:3](O)[CH2:2]C1
product: C/C(=C/C([CH3:1])=[S:4])C/[CH:2]=[CH:3]/O
bonds: broken C2–H5, C3–S4; formed C1–H5
reaction energy: 13.3 ± 0.7 kcal/mol

reactant: C[C:2]1=CC(=[CH2:1])SC(O)CC1
product: C[C@:2]12C=C(S[C@@H](O)CC1)[CH2:1]2
bonds: formed C1–C2
reaction energy: 33.9 ± 0.7 kcal/mol

reactant: C=C1C=C(C)C[CH2:1][CH:2]([OH:3])S1
product: C=C1C=C(C)C[CH:1]=[CH:2]S1.[OH2:3]
bonds: broken C1–H4, C2–O3; formed O3–H4
reaction energy: 13.2 ± 0.7 kcal/mol


reactant: C1CC([BH2:3])O1.S/C=C\[CH:2]=[CH2:1]
product: S/C=C\[C@@H:2]([CH3:1])[BH:3][C@@H]1CCO1
bonds: broken B3–H4; formed C1–H4, C2–B3
reaction energy: -35.5 ± 0.7 kcal/mol

reactant: C1C[O:5][CH:4]1[BH2:3].S/[CH:2]=C\C=[CH2:1]
product: S[CH:2]1/C=C/[CH2:1][BH:3][CH2:4]CC[O:5]1
bonds: broken B3–H6, C4–O5; formed C1–B3, C2–O5, C4–H6
reaction energy: -47.9 ± 0.8 kcal/mol

reactant: C1CC([BH2:3])O1.S/[CH:2]=C\C=[CH2:1]
product: S[C@H:2](/C=C/[CH3:1])[BH:3][C@@H]1CCO1
bonds: broken B3–H4; formed C1–H4, C2–B3
reaction energy: -33.5 ± 0.7 kcal/mol

reactant: S/C=C\C=[CH2:1].[BH2:2][CH:3]1[CH2:4][CH2:5][O:6]1
product: [CH2:4]=[CH2:5].[SH+]=C/C=C/[CH2:1][BH2-:2][CH:3]=[O:6]
bonds: broken C3–C4, C5–O6; formed C1–B2
reaction energy: -6.1 ± 0.7 kcal/mol


reactant: ClSC/[CH:2]=C/[PH2:1].O[C@H]1O[C@H]1[C:4]#[CH:3]
product: O[C@H]1O[C@H]1[C:4]([C@@H:2](C=[PH:1])CSCl)=[CH2:3]
bonds: broken P1–H5; formed C2–C4, H5–C3
reaction energy: -38.6 ± 0.8 kcal/mol


reactant: CCC/C(=[N:1]\C)[CH2:2]CO
product: CCC/C([NH:1]C)=[CH:2]\CO
bonds: broken C2–H3; formed N1–H3
reaction energy: 5.5 ± 0.6 kcal/mol

reactant: CCC/C(=N\C)[CH2:1][CH2:2][OH:3]
product: CCC/C(=N\C)[CH3:1].[CH2:2]=[O:3]
bonds: broken C1–C2, O3–H4; formed C1–H4
reaction energy: 21.8 ± 0.6 kcal/mol

reactant: CCC/[C:1](=N\C)[CH2:2][CH2:3][OH:4]
product: CCC/[CH:1]=N\C.[CH3:2][CH:3]=[O:4]
bonds: broken C1–C2, C3–H5, O4–H6; formed C1–H6, C2–H5
reaction energy: 18.6 ± 0.6 kcal/mol


reactant: C=C1CN/[C:2](=C(\Cl)C=[CH2:1])C1
product: C=C1CN[C:2]2(C1)C(Cl)=C[CH2:1]2
bonds: formed C1–C2
reaction energy: 15.6 ± 0.7 kcal/mol

reactant: C=C/[C:1](Cl)=C1\CC(=[CH2:2])[CH2:3][NH:4]1
product: C=C[C:1]1(Cl)C(=[NH:4])CC(=[CH2:3])[CH2:2]1
bonds: broken C3–N4; formed C1–C2
reaction energy: -1.8 ± 0.7 kcal/mol